Loss of propene, calculated (electronic energies, gas phase; products apart; closed-shell steps only; machine-learned potential)

barrier, reaction energy in kcal/mol
C/N=C(\[SiH3])OC(C)C → C=CC.CNC(=O)[SiH3]: 49 ± 1, 6 ± 1
C=CC(C)C#CNCCC → C=CC.C=CC(C)C=C=N: 50 ± 1, 7 ± 1
CC(C)OC(=O)C(C)[SiH3] → C=CC.CC([SiH3])C(=O)O: 52 ± 1, 19 ± 1
CC(C)N(C)C#CCN → C=CC.CN=C=CCN: 52 ± 1, 8 ± 1
C=CN(/C=C/C)C(C)C → C/C=C/N=C/C.C=CC: 55 ± 1, 15 ± 1
C=CN(/C=C/C)C(C)C → C=C/N=C/CC.C=CC: 56 ± 1, 18 ± 1
C=NC(C)(CO)CCC → C/N=C(\C)CO.C=CC: 56 ± 1, 18 ± 1
C=CN(/C=C/C)C(C)C → C/C=N\C=C\C.C=CC: 60 ± 1, 19 ± 1
CCCC/C(C)=C(/F)SC → C=C(C)C(F)SC.C=CC: 60 ± 1, 25 ± 1
C=C=C(F)C(C)C → C=CC.CC#CF: 66 ± 1, 40 ± 1
C=C(C)OCC(C)(F)CC → C=CC.CCC(C)(F)C=O: 85 ± 2, 14 ± 1
CC(C)[C@@]1(O)CN(C)N[C@H]1C → C=CC.C[C@@H]1NN(C)C[C@H]1O: 118 ± 1, 26 ± 1